Calculated reaction energies (gas phase, electronic energies; reactants and products apart; from a machine-learned potential)

Reactant: Fc1nccn1Br.NC1=CSC1
Product: Br.N=C1CS[C@H]1[C@H]1C=NC(F)=N1
Reaction energy: -126 ± 4 kJ/mol

Reactant: Fc1nccn1Br.NC1=CSC1
Product: N[C@]12CS[C@H]1[C@@]1(F)N=C[C@@H]2N1Br
Reaction energy: -79 ± 4 kJ/mol

Reactant: Fc1nccn1Br.NC1=CSC1
Product: N=C1CS[C@H]1[C@H]1CN(Br)C(F)=N1
Reaction energy: -89 ± 4 kJ/mol

Reactant: Fc1nccn1Br.NC1=CSC1
Product: N=C1CS[C@H]1N1C=CN(Br)[C@@H]1F
Reaction energy: -44 ± 4 kJ/mol

Reactant: O[C]CS
Product: O/C=C\S
Reaction energy: -186 ± 1 kJ/mol

Reactant: O[C]CS
Product: C=C=O.S
Reaction energy: -129 ± 1 kJ/mol

Reactant: BrC1C=CCC1.c1ccoc1
Product: Br[C@H]1CC[C@H]2[C@@H]1[C@H]1C=C[C@@H]2O1
Reaction energy: -43 ± 3 kJ/mol

Reactant: BrC1C=CCC1.c1ccoc1
Product: Br[C@H]1CC=C[C@H]1[C@H]1C=COC1
Reaction energy: -16 ± 3 kJ/mol

Reactant: BrC1C=CCC1.c1ccoc1
Product: Br[C@]1([C@@H]2C=CCO2)C=CCC1
Reaction energy: -25 ± 3 kJ/mol

Reactant: BrC1C=CCC1.c1ccoc1
Product: Br[C@H]1CC[C@@H](c2ccco2)C1
Reaction energy: -104 ± 3 kJ/mol

Reactant: BrC1C=CCC1.c1ccoc1
Product: Br[C@]1([C@H]2C=COC2)C=CCC1
Reaction energy: -32 ± 3 kJ/mol